Loss of hydrogen chloride, calculated reaction energy and barrier (electronic energies, gas phase; products apart, ions in contact; closed-shell steps only; ±2 kJ/mol)

reaction energy, barrier in kJ/mol
CC(C=N)C(C)(C)Cl → C=C(C)C(C)C=N.Cl: 86, 217
CC[C@H](OC=N)[C@@H](S)Cl → CC/C(=C/S)OC=N.Cl: 68, 211
ClC1CC=NC1 → C1=CCN=C1.Cl: 56, 233
C=C(N)C(Cl)(CC)/N=C/C → C=C/N=C(/CC)C(C)=N.Cl: 79, 236
N#CCOCCC(F)Cl → Cl.N#CCOC/C=C/F: 93, 256
NCN(Cl)C(=C=S)NCl → Cl.S=C1NCN=C1NCl: -258, 13
C/C=C(/C)C(C)(Cl)CO → C=C/C(C)=C(\C)CO.Cl: 70, 192
ClC1CC=NC1 → C1=CN=CC1.Cl: 64, 242
NC(F)(F)CCCCl → C=CCC(N)(F)F.Cl: 83, 253
C/[O+]=C(\O)CCCl → C=C/C(O)=[O+]/C.Cl: 51, 262